[4+2] cycloaddition, calculated reaction energy (gas phase, electronic energies; relative to separate molecules; from a machine-learned potential, ±0.8 kcal/mol)

reaction energy in kcal/mol
- C=C(Br)/C=C\Br.O=COC1=CS1 → O=CO[C@]12CC(Br)=C[C@@H](Br)[C@H]1S2: -89.2
- C=C(NF)OC.O=C=NC(=O)F → COC1(NF)COC(F)=NC1=O: -5.7
- CC#CC(N)Cl.CCC(=N)N=N → CCC1=NNC(C(N)Cl)=C(C)N1: -62.0
- Bn1cccc1O.C=NOC1=CC1 → BN1[C@H]2C=C[C@]1(O)[C@@H]1C[C@]21ON=C: -33.9
- Cc1cc(=S)n(Br)s1.Nc1conn1 → C[C@]12C=C(S[C@H]3ON=N[C@]31N)N(Br)S2: 42.4
- C=NC(=S)OC.N=C(O)O → COC1=NCC(O)(O)NS1: -12.5